Easiest reactions found, calculated (electronic energies, gas phase; products apart; from a machine-learned potential)

CCC(CF)(N=O)OC
→ C=O.CC/C(CF)=N/O: barrier 43.1 ± 0.6 kcal/mol; ΔE = -6.3 ± 0.6 kcal/mol
→ C=C.CO/C(CF)=N\O: barrier 47.4 ± 0.6 kcal/mol; ΔE = +9.5 ± 0.6 kcal/mol
→ CCC(=O)CF.CN=O: barrier 54.5 ± 0.6 kcal/mol; ΔE = +0.2 ± 0.6 kcal/mol
→ CCC(F)(CN=O)OC: barrier 55.8 ± 2.1 kcal/mol; ΔE = -9.1 ± 0.6 kcal/mol
→ CC/C(=C\F)N=O.CO: barrier 74.5 ± 0.6 kcal/mol; ΔE = +12.5 ± 0.7 kcal/mol
→ CCC(F)(COC)N=O: barrier 77.8 ± 0.7 kcal/mol; ΔE = -1.6 ± 0.6 kcal/mol

---

O[C@@]1(F)O[C@H]2CC[C@]1(O)S2
→ O=C(F)[C@]1(O)CC[C@H](O)S1: barrier 45.0 ± 0.7 kcal/mol; ΔE = -3.2 ± 0.7 kcal/mol
→ O=C1CC[C@@H](S)O[C@@]1(O)F: barrier 64.2 ± 0.7 kcal/mol; ΔE = +3.4 ± 0.7 kcal/mol
→ O=C(F)O[C@H]1CC[C@H](O)S1: barrier 88.7 ± 0.7 kcal/mol; ΔE = -6.6 ± 0.7 kcal/mol